Easiest reactions found, calculated (electronic energies, gas phase; reactants and products apart; closed-shell steps only; from a machine-learned potential)

CC#CC1[BH2-][OH+]1.CNCC(=O)Cl

| product | reaction energy (kJ/mol) | barrier (kJ/mol) |
|---|---|---|
| CNCC(=O)/C(C)=C(\Cl)C1[BH2-][OH+]1 | -115 ± 4 | 164 ± 4 |

C#CCC(C)OC=O

| product | reaction energy (kJ/mol) | barrier (kJ/mol) |
|---|---|---|
| C#C/C=C/C.O=CO | 61 ± 1 | 207 ± 1 |
| C#CCC=C.O=CO | 81 ± 1 | 220 ± 1 |
| C=C=C.C=COC=O | 129 ± 1 | 264 ± 1 |
| C[C@@H]1C=C=C[C@@H](O)O1 | 134 ± 1 | 278 ± 1 |
| CC1C=C=COCO1 | 134 ± 1 | 317 ± 1 |

CC(C)=C(F)Cl.O=C1CCCO1

| product | reaction energy (kJ/mol) | barrier (kJ/mol) |
|---|---|---|
| C=C(C)[C@@](F)(Cl)[C@]1(O)CCCO1 | -11 ± 4 | 182 ± 4 |
| CC(C)(OC1=CCCO1)C(F)Cl | 34 ± 4 | 208 ± 4 |
| CC(C)C(F)(Cl)OC1=CCCO1 | 14 ± 4 | 216 ± 4 |
| C=C(C)[C@@](F)(Cl)O[C@H]1CCCO1 | 15 ± 4 | 240 ± 4 |
| C=C(C)[C@@](F)(Cl)O[C@@H]1CCCO1 | 14 ± 4 | 244 ± 4 |
| CC(C)=C(F)OCCCC(=O)Cl | -4 ± 4 | 276 ± 4 |
| CC1(C)OC(=O)CCCC1(F)Cl | -99 ± 4 | 341 ± 4 |

BO[C@@H]1C[C@]1([SiH3])C#N

| product | reaction energy (kJ/mol) | barrier (kJ/mol) |
|---|---|---|
| BN=C=C([SiH3])CC=O | 36 ± 2 | 112 ± 2 |
| [SiH3][C@@]12C=NBO[C@@H]1C2 | -85 ± 2 | 192 ± 2 |
| BO[C]CC([SiH3])C#N | 213 ± 2 | 278 ± 2 |
| BO[C@@H]1C[SiH2][C@@H]1C#N | -61 ± 2 | 360 ± 9 |

CC(=O)/C(F)=C/NO

| product | reaction energy (kJ/mol) | barrier (kJ/mol) |
|---|---|---|
| CC1=C(F)C(NO)O1 | 125 ± 2 | 180 ± 2 |
| C=C(O)/C(F)=C/NO | 59 ± 2 | 285 ± 2 |
| CC(=O)C(F)=C=N.O | -42 ± 2 | 305 ± 2 |
| C/C(O)=C(F)/C=N\O | -9 ± 2 | 315 ± 3 |
| CC(=O)[C@@H](F)[C@@H]1NO1 | 44 ± 2 | 317 ± 2 |
| C/C([O-])=C(\F)C[NH+]=O | 131 ± 9 | 319 ± 9 |

CC1C(O)=NCN1C

| product | reaction energy (kJ/mol) | barrier (kJ/mol) |
|---|---|---|
| CC1C(=O)NCN1C | -44 ± 2 | 177 ± 2 |
| C=NC(O)/C(C)=N/C | 73 ± 2 | 263 ± 2 |
| C=C/C(O)=N\CNC | 72 ± 2 | 284 ± 2 |